Calculated reactions, lowest barriers found (electronic energies, gas phase; relative to the pair in contact; products in contact; from a machine-learned potential, ±2 kJ/mol)

From CC(=O)CC1CN1.[F-]
1. C=C([O-])CC1CN1.F; barrier 42 kJ/mol, ΔE = 40 kJ/mol  (hydrogen transfer between molecules)
2. C=C([O-])F.C=CCN; barrier 209 kJ/mol, ΔE = 12 kJ/mol
3. [CH2-]NC(F)CC(C)=O; barrier 226 kJ/mol, ΔE = 162 kJ/mol
4. CNC(F)/C=C(/C)[O-]; barrier 239 kJ/mol, ΔE = -15 kJ/mol
5. C=C(C)[O-].FC1CN1; barrier 278 kJ/mol, ΔE = 131 kJ/mol  (substitution at carbon)